Computed reactions and their energies (gas phase, electronic energies; products apart; closed-shell steps only)

reaction, reaction energy (kJ/mol)
CS(=O)(=O)OCCC(F)(F)F>>C=CC(F)(F)F.CS(=O)(=O)O,73 ± 3
CS(=O)(=O)OCCC(F)(F)F>>C=S(=O)(O)OCCC(F)(F)F,202 ± 3
O=NOCCBr>>N=O.O=CCBr,59 ± 9
O=NOCCBr>>CC=O.O=NBr,-3 ± 2
O=NOCCBr>>C=CBr.O=NO,76 ± 2
O=NOCCBr>>C=O.O=NCBr,82 ± 2
O=NOCCBr>>Br.C=CON=O,81 ± 2
O=NOCCBr>>C1CO1.O=NBr,108 ± 2
O=NOCCBr>>O=NC(Br)CO,-14 ± 2
OCCCCc1cccs1>>C1=C[C@H]2OCCCC[C@@H]2S1,48 ± 3
OCCCCc1cccs1>>OCC[C@H]1C[C@@]12C=CCS2,112 ± 3
OCCCCc1cccs1>>C=O.CCCc1cccs1,74 ± 3
OCCCCc1cccs1>>OCCCC=C=C/C=C\S,201 ± 3
OCCCCc1cccs1>>OCCC/C=C1/C=CCS1,57 ± 3
OCCCCc1cccs1>>C=C=CC(=S)CCCCO,184 ± 3
C=CCCB(O)O>>CC1CCB(O)O1,-42 ± 2
C=CCCB(O)O>>OB1CCCCO1,-39 ± 2
C=CCCB(O)O>>CC/C=C\B(O)O,-8 ± 2
[N-]=[N+]=NC(=O)CCC1CC1>>C(CC1CC1)c1nnno1,52 ± 3
[N-]=[N+]=NC(=O)CCC1CC1>>N#N.O=C=NCCC1CC1,-222 ± 3
[N-]=[N+]=NC(=O)CCC1CC1>>O=C=CCC1CC1.[N-]=[N+]=N,150 ± 3
[N-]=[N+]=NC(=O)CCC1CC1>>N=NN1C(=O)C1CC1CC1,202 ± 3
[SiH3]CCOc1ccccc1>>C=C[SiH3].O=C1C=CC=CC1,146 ± 3
[SiH3]CCOc1ccccc1>>C1=CC2C=C(C1)OCC[SiH2]2,129 ± 3
[SiH3]CCOc1ccccc1>>C=C[SiH3].Oc1ccccc1,67 ± 3
[SiH3]CCOc1ccccc1>>[SiH3][C@H]1COC2=CCC=C[C@H]21,81 ± 3
C[Si](C)(C)CCC1CO1>>C[Si](C)(C)CCCC=O,-90 ± 3
C[Si](C)(C)CCC1CO1>>CC(=O)CC[Si](C)(C)C,-120 ± 3
C[Si](C)(C)CCC1CO1>>C[Si](C)(C)C/C=C/CO,-50 ± 3
C[Si](C)(C)CCC1CO1>>C[Si](C)(C)[C@H]1C[C@H]1CO,-19 ± 3
C[Si](C)(C)CCC1CO1>>CCC1CC[Si](C)(C)O1,-220 ± 3
FCCCF>>C=CCF.F,61 ± 1
FCCCF>>CC(F)CF,-8 ± 1
FCCCF>>F.FC1CC1,91 ± 2
FCCCF>>C=CF.CF,114 ± 1
FCCCF>>C=C.FCF,92 ± 1